Lowest calculated barriers found (electronic energies, gas phase; reactants and products apart; closed-shell steps only; ±0.8 kcal/mol)

# C1=CCC=C1.CCS(=O)(=O)Cl
* CCS(=O)(=O)[C@H]1CC=C[C@@H]1Cl, Ea = 46.4 kcal/mol; reaction energy -19.8 kcal/mol
* CC=S(=O)(Cl)OC1C=CCC1, Ea = 51.6 kcal/mol; reaction energy +33.3 kcal/mol  (addition)
* CCS1(=O)(Cl)OC2C=CC1C2, Ea = 52.9 kcal/mol; reaction energy +30.2 kcal/mol  ([4+2] cycloaddition)
* O=S(=O)(Cl)CCC1C=CCC1, Ea = 53.9 kcal/mol; reaction energy -18.5 kcal/mol  (addition)
* CC=S(=O)(Cl)OC1CC=CC1, Ea = 57.9 kcal/mol; reaction energy +32.6 kcal/mol  (addition)
* CCS(=O)(O)(Cl)C1=CCC=C1, Ea = 76.7 kcal/mol; reaction energy +41.6 kcal/mol  (addition)

* * *

# CBC.O=[N+]([O-])CS(=O)(=O)Cl
* CB(C)O[SH](=O)(Cl)C[N+](=O)[O-], Ea = 17.9 kcal/mol; reaction energy -9.3 kcal/mol  (addition)
* CBOS(C)(=O)(Cl)C[N+](=O)[O-], Ea = 43.9 kcal/mol; reaction energy -2.3 kcal/mol

* * *

# O=S1(=O)CCC=C1c1ccccc1
* O=S1(O)=C(c2ccccc2)C=CC1, Ea = 62.3 kcal/mol; reaction energy +43.5 kcal/mol  ([1,5] hydrogen shift)
* O=S1(O)=CCC=C1c1ccccc1, Ea = 64.7 kcal/mol; reaction energy +44.0 kcal/mol  ([1,3] hydrogen shift)

* * *

# CC(=S)N(C)C.CCPO
* CCPOC(C)(S)N(C)C, Ea = 34.0 kcal/mol; reaction energy +4.1 kcal/mol  (addition)
* CCP(O)SC(C)N(C)C, Ea = 40.6 kcal/mol; reaction energy -19.1 kcal/mol  (addition)
* C[C@H](PO)[C@@](C)(S)N(C)C, Ea = 68.5 kcal/mol; reaction energy +3.2 kcal/mol  (addition)
* C.CCPOC(=S)N(C)C, Ea = 84.5 kcal/mol; reaction energy -2.9 kcal/mol

* * *

# O=S(=O)(Cl)CF.[SiH4]
* O=[SH](Cl)(CF)O[SiH3], Ea = 42.3 kcal/mol; reaction energy +17.5 kcal/mol  (addition)
* O=[SH](=O)CF.[SiH3]Cl, Ea = 54.0 kcal/mol; reaction energy -25.3 kcal/mol
* CS(=O)(=O)Cl.F[SiH3], Ea = 67.4 kcal/mol; reaction energy -59.4 kcal/mol

* * *

# CBC.CC(=O)OCS(=O)(=O)Cl
* CB(C)OC(C)OCS(=O)(=O)Cl, Ea = 8.6 kcal/mol; reaction energy -40.8 kcal/mol  (addition)
* C[BH-](Cl)[O+]=S(C)(=O)COC(C)=O, Ea = 41.2 kcal/mol; reaction energy -34.9 kcal/mol